Lowest calculated barriers found (electronic energies, gas phase; reactants and products apart; closed-shell steps only; machine-learned potential)

# C#C[C@H](C=C)[C@](C)(O)F
- C#C/C=C/C.CC(=O)F: energy change 1.6 ± 0.6 kcal/mol   Ea = 40.7 ± 0.6 kcal/mol
- C=C=CC=C.CC(=O)F: energy change 1.6 ± 0.6 kcal/mol   Ea = 41.2 ± 0.6 kcal/mol
- C#CC(C=C)C(C)=O.F: energy change 11.7 ± 0.6 kcal/mol   Ea = 45.3 ± 0.6 kcal/mol
- C#CC(C=C)C(=C)O.F: energy change 23.5 ± 0.6 kcal/mol   Ea = 55.1 ± 0.6 kcal/mol
- C#C[C@@H]1[C@@H](C)O[C@]1(C)F: energy change 4.4 ± 0.6 kcal/mol   Ea = 68.8 ± 0.7 kcal/mol
- C=C(O)F.C=C=CC=C: energy change 26.6 ± 0.6 kcal/mol   Ea = 69.4 ± 0.6 kcal/mol

# C#CCC(=O)[C@]1(C)C[C@H]1F
- C#CC/C(O)=C(C)/C=C/F: energy change 1.3 ± 0.7 kcal/mol   Ea = 58.5 ± 0.7 kcal/mol
- C[C@@]1(c2ccco2)C[C@H]1F: energy change -29.5 ± 0.7 kcal/mol   Ea = 59.7 ± 0.7 kcal/mol
- C#C/C=C(/O)[C@]1(C)C[C@H]1F: energy change 8.1 ± 0.7 kcal/mol   Ea = 62.0 ± 0.7 kcal/mol
- C#CC/C(O)=C(\C)C(=C)F: energy change -1.7 ± 0.7 kcal/mol   Ea = 65.2 ± 2.1 kcal/mol
- C[C@@]1([C@@H]2C=C=CO2)C[C@H]1F: energy change 43.6 ± 0.7 kcal/mol   Ea = 67.3 ± 0.7 kcal/mol
- C[C@@]1([C@H]2C=C=CO2)C[C@H]1F: energy change 43.8 ± 0.7 kcal/mol   Ea = 67.4 ± 0.7 kcal/mol
- C[C@@]12C(=O)CC1=CC[C@H]2F: energy change -23.2 ± 0.7 kcal/mol   Ea = 68.0 ± 2.1 kcal/mol

# C=C(CF)[C-]1C2O[S+]12.N#CC1(F)CN1
- N=C(C/C(=C/F)[C-]1C2O[S+]12)C1(F)CN1: energy change -17.9 ± 1.0 kcal/mol   Ea = 28.1 ± 1.0 kcal/mol
- N=C(C/C(=C\F)[C-]1C2O[S+]12)C1(F)CN1: energy change -17.6 ± 1.0 kcal/mol   Ea = 34.8 ± 1.0 kcal/mol
- N#C[C@]1(F)N[C@H]1C/C(CF)=C1/COS1: energy change -22.7 ± 1.0 kcal/mol   Ea = 66.4 ± 2.3 kcal/mol

# CC1=NC=[N+](C)[C@]1(P)[BH2-][C@]1(C=N)CO1
- BC(=C=N)CO.Cc1ncn(C)c1P: energy change -1.4 ± 1.0 kcal/mol   Ea = 70.7 ± 1.0 kcal/mol

# OC1NNC1=S.PC1C=CN1
- O[C@H]1NN=C1S[C@H]1C[C@@H](P)N1: energy change -23.9 ± 0.8 kcal/mol   Ea = 13.7 ± 0.8 kcal/mol
- O[C@H]1NN=C1S[C@H]1CN[C@@H]1P: energy change -22.3 ± 0.8 kcal/mol   Ea = 22.5 ± 0.8 kcal/mol

# FC1=C(Br)CC=NO1
- C#N.C=C(Br)C(=O)F: energy change -30.6 ± 0.6 kcal/mol   Ea = 12.3 ± 0.6 kcal/mol
- FC12ON1CC=C2Br: energy change 8.7 ± 0.6 kcal/mol   Ea = 70.5 ± 0.6 kcal/mol